Calculated reactions, lowest barriers found (gas phase, electronic energies; closed-shell steps only; from a machine-learned potential, ±0.6 kcal/mol)

{
 "reactant": "C=C[C@@H]1CC[C@H](c2ccc(C)cc2)C1=O",
 "reactions_kcal_mol": [
  {
   "product": "C/C=C1/CCC(c2ccc(C)cc2)C1=O",
   "barrier": 76.3,
   "reaction_energy": -4.3,
   "type": "[1,3] hydrogen shift"
  }
 ]
}